Calculated reaction path (electronic energies, gas phase; ±0.6 kcal/mol)

CC1=C(CBr)N[SiH2]O1 → C=C1N[SiH2]OC1(C)Br ([1,3] shift of a group)

16
reactant, positions in Å
C 1.45 -1.66 0.19
C 0.68 -0.40 0.34
C -0.49 -0.01 -0.21
C -1.33 -0.78 -1.13
Br -1.52 0.15 -2.86
N -0.93 1.26 0.24
Si 0.29 1.89 1.28
O 1.23 0.51 1.22
H 2.45 -1.44 -0.16
H 0.97 -2.33 -0.52
H 1.54 -2.17 1.15
H -2.35 -0.88 -0.78
H -0.91 -1.75 -1.37
H -1.52 1.77 -0.40
H -0.15 2.15 2.66
H 0.99 3.08 0.78

16
transition state, 30.5 kcal/mol above the reactant
C 1.40 -1.73 0.16
C 0.62 -0.49 0.38
C -0.75 -0.24 0.07
C -1.41 -1.02 -0.82
Br -0.28 1.58 -2.39
N -1.19 0.99 0.55
Si 0.20 1.89 1.04
O 1.23 0.49 0.94
H 2.39 -1.46 -0.18
H 0.92 -2.39 -0.54
H 1.50 -2.24 1.12
H -2.38 -0.73 -1.19
H -0.97 -1.92 -1.22
H -1.77 1.44 -0.15
H 0.20 2.23 2.47
H 0.70 2.98 0.20

16
product, -1.1 kcal/mol relative to the reactant
C 1.37 -1.52 -0.12
C 0.73 -0.17 -0.27
C -0.78 -0.12 -0.20
C -1.59 -1.09 -0.64
Br 1.23 0.56 -2.07
N -1.17 1.08 0.40
Si 0.16 1.89 1.10
O 1.25 0.71 0.69
H 2.45 -1.41 -0.19
H 1.03 -2.20 -0.90
H 1.11 -1.92 0.86
H -2.66 -1.00 -0.56
H -1.18 -1.97 -1.11
H -2.15 1.29 0.40
H 0.12 2.03 2.57
H 0.47 3.20 0.50

Bond lengths, start to saddle to product (Å; atoms in order): C4-Br5 1.98, 3.24, 3.57; C2-Br5 3.93, 3.58, 2.01


C/N=C/N1CC1OC → COC1CN=CN1C ([1,3] shift of a group)

18
reactant, positions in Å
C -1.32 -1.39 -2.29
N -0.75 -0.84 -1.08
C 0.13 0.07 -1.23
N 0.84 0.61 -0.16
C 0.56 2.01 0.23
C 0.12 0.88 1.07
O 0.80 0.64 2.24
C 0.84 -0.75 2.54
H -0.92 -0.95 -3.20
H -1.14 -2.47 -2.31
H -2.40 -1.25 -2.27
H 0.44 0.44 -2.21
H -0.19 2.55 -0.33
H 1.44 2.57 0.53
H -0.92 0.60 1.07
H 1.36 -1.28 1.75
H -0.17 -1.15 2.64
H 1.37 -0.85 3.47

18
transition state, 35.3 kcal/mol above the reactant
C -1.05 -1.26 -2.03
N -0.50 -0.36 -1.03
C 0.50 0.39 -1.40
N 1.12 1.34 -0.70
C 0.39 2.03 0.38
C -0.02 0.88 1.15
O 0.83 0.29 1.93
C 0.52 -1.06 2.31
H -0.56 -1.17 -3.01
H -0.95 -2.30 -1.70
H -2.11 -1.07 -2.17
H 0.96 0.23 -2.38
H -0.48 2.58 0.01
H 1.08 2.68 0.91
H -0.99 0.41 1.01
H 0.91 -1.72 1.54
H -0.56 -1.19 2.39
H 1.00 -1.24 3.26

18
product, -28.2 kcal/mol relative to the reactant
C -0.67 -1.15 -1.33
N 0.23 -0.18 -0.73
C 0.86 0.75 -1.55
N 1.00 1.94 -1.12
C 0.35 1.96 0.20
C -0.17 0.54 0.47
O 0.45 0.07 1.64
C 0.09 -1.26 1.96
H -0.26 -1.47 -2.28
H -0.76 -2.03 -0.69
H -1.66 -0.74 -1.50
H 1.23 0.42 -2.52
H -0.44 2.71 0.19
H 1.07 2.23 0.97
H -1.26 0.47 0.59
H 0.51 -1.96 1.24
H -1.00 -1.37 1.99
H 0.50 -1.47 2.94

Changing bonds at start, saddle and product (Å; atoms numbered as listed): N4-C6 1.45, 2.23, 2.41; N2-C6 2.89, 2.56, 1.46